Isomers by computed energy, kcal/mol (gas phase, electronic energies; best shapes found)

isomer,energy
COCC(=O)C=C=N,0.0
COCc1ccno1,4.3 ± 0.6
C1=NOC2(C1)COC2,24.6 ± 0.6
CO/C=C1\C=CNO1,34.9 ± 0.6

---

isomer,energy
O=[NH+][B-]1=C(Cl)C=NCC1,0.0
O=NC1(Cl)BCCN=C1,21.4 ± 2.1
O=NC1(Cl)[BH2-]CC=[N+]=C1,38.8 ± 2.1
C=NCC/B=C(\Cl)N=O,53.1 ± 2.1

---

isomer,energy
NC(=O)CCc1ccccc1,0.0
N=C(O)CCc1ccccc1,12.3 ± 0.8
O=C1CC[C@@H]2C=CC=C[C@H]2N1,23.3 ± 0.8
N=C1CC[C@@H]2C=CC=C[C@H]2O1,41.3 ± 0.8

---

isomer,energy
NSC1CCC(=O)C1,0.0
C=C1CC(C)(O)NS1,10.1 ± 0.6
C=C(CC(C)=O)SN,13.4 ± 0.6
C=C(O)CC(=C)SN,24.0 ± 0.6
NS[C@@]12CC[C@]1(O)C2,40.5 ± 0.6

---

isomer,energy
CN1C(C)(C)CC1(C)O,0.0
C=C(O)CC(C)(C)NC,1.4 ± 0.6
C[NH+]1C[C-](O)CC1(C)C,64.1 ± 0.7

---

isomer,energy
CS(=O)N=C=CC(=O)C(F)(F)F,0.0
CS(=O)c1cc(C(F)(F)F)on1,7.1 ± 0.8
[CH2-][S+](O)c1cc(C(F)(F)F)on1,36.6 ± 0.8

---

isomer,energy
OBC1(Br)CSC=N1,0.0
BrC1CSBOC=N1,0.8 ± 0.6
SCC1(Br)BOC=N1,13.2 ± 0.6

---

isomer,energy
C#CC(C)(CS)CC=O,0.0
C#CC1(C)CCOSC1,6.3 ± 0.6
C#CC(C)(C=S)CCO,11.5 ± 0.6
C=C1[C@@H]2COSC[C@]12C,11.9 ± 0.6
C=C1[C@@H]2SOCC[C@]12C,13.7 ± 0.6

---

isomer,energy
CC1=NNSC1(N)Cl,0.0
CC(N)(N=N)C(=S)Cl,12.5 ± 0.6
C[C@@]1(N=N)N[C@@]1(S)Cl,28.1 ± 0.6

---

isomer,energy
O=C(Cl)C(=O)CBr,0.0
O=C(Cl)C1(Br)CO1,23.3 ± 0.5
O=C(Br)C1(Cl)CO1,23.4 ± 0.5
O=C1COC1(Cl)Br,25.4 ± 0.5
OC1=COC1(Cl)Br,46.0 ± 0.5
Cl[C@@]12OC[C@]1(Br)O2,54.8 ± 0.5
Cl[C@@]12CO[C@]1(Br)O2,55.3 ± 0.5